Computed reactions, easiest found (electronic energies, gas phase; products apart; closed-shell steps only)

# CC(=O)Nc1ccc(-c2cccs2)[nH]1
- C/C([O-])=N/C1=CC=C(c2cccs2)[NH2+]1: Ea = 315 ± 4 kJ/mol; reaction energy 206 ± 4 kJ/mol
- C/C(O)=N/c1ccc(-c2cccs2)[nH]1: Ea = 346 ± 4 kJ/mol; reaction energy 47 ± 4 kJ/mol
- C.O=C=Nc1ccc(-c2cccs2)[nH]1: Ea = 369 ± 4 kJ/mol; reaction energy 77 ± 4 kJ/mol

# CC(=O)Oc1ccc(C2CC2)[nH]1
- CC(=O)OC1=NC(C2CC2)C=C1: Ea = 204 ± 4 kJ/mol; reaction energy 45 ± 4 kJ/mol
- C=CCc1ccc(OC(C)=O)[nH]1: Ea = 263 ± 9 kJ/mol; reaction energy -23 ± 4 kJ/mol
- C=C=O.Oc1ccc(C2CC2)[nH]1: Ea = 298 ± 4 kJ/mol; reaction energy 154 ± 4 kJ/mol
- C=C(C)c1ccc(OC(C)=O)[nH]1: Ea = 300 ± 9 kJ/mol; reaction energy -44 ± 4 kJ/mol
- CC(=O)OC(=N)C=C=CC1CC1: Ea = 400 ± 4 kJ/mol; reaction energy 151 ± 4 kJ/mol

# CC#Cc1ccc[nH]1
- CC#CC1=NCC=C1: Ea = 210 ± 2 kJ/mol; reaction energy 67 ± 2 kJ/mol
- CC#CC1C=CC=N1: Ea = 220 ± 2 kJ/mol; reaction energy 92 ± 2 kJ/mol
- CC=C=C1C=CC=N1: Ea = 321 ± 2 kJ/mol; reaction energy 63 ± 2 kJ/mol
- CC#CC=C=CC=N: Ea = 452 ± 2 kJ/mol; reaction energy 192 ± 2 kJ/mol

# OCc1ccc(-c2ccc(C(F)(F)F)cc2)[nH]1
- C=O.FC(F)(F)c1ccc(-c2ccc[nH]2)cc1: Ea = 320 ± 5 kJ/mol; reaction energy 90 ± 5 kJ/mol

# CC(=O)Cc1ccc(C=O)[nH]1
- CC(=O)[C@H]1[C@@H]2C=C(C=O)N[C@@H]21: Ea = 295 ± 9 kJ/mol; reaction energy 133 ± 3 kJ/mol

# CC(=O)Oc1ccc[nH]1
- CC(=O)OC1=NCC=C1: Ea = 201 ± 3 kJ/mol; reaction energy 39 ± 3 kJ/mol
- CC(=O)OC1C=CC=N1: Ea = 220 ± 3 kJ/mol; reaction energy 64 ± 3 kJ/mol
- C=C=O.O=C1CC=CN1: Ea = 257 ± 3 kJ/mol; reaction energy 121 ± 3 kJ/mol
- C=C=O.Oc1ccc[nH]1: Ea = 296 ± 3 kJ/mol; reaction energy 153 ± 3 kJ/mol
- C=C(O)Oc1ccc[nH]1: Ea = 321 ± 3 kJ/mol; reaction energy 115 ± 3 kJ/mol